Calculated barriers (gas phase, no zero-point energy; relative to separate molecules; closed-shell steps only)

product, barrier (kcal/mol)

BNC=O.N=C1COC1
BNC1OCC(=N)CO1	54 ± 1
BN(C=O)CC(=N)CO	62 ± 1

C1=CCSCC1.NC(N)(N)CCl
NC(N)(CCl)NC1CCCSC1	63 ± 1  (addition)
NC(N)(CCl)NC1CCSCC1	69 ± 1  (addition)
NC(N)(CCl)[NH2+][C-]1CCCSC1	72 ± 1  (addition)
NC(N)(N)[C@H](Cl)[C@@H]1CCCSC1	88 ± 1  (addition)
NC(N)(N)[C@H](Cl)[C@H]1CCCSC1	89 ± 1  (addition)

CC(O)(C#N)C(=N)O
CC(O)(C#N)C(N)=O	36 ± 1  ([1,3] hydrogen shift)
C[C@]1(C#N)O[C@]1(N)O	40 ± 1
CC(O)=C=N.N=C=O	50 ± 1  (loss of isocyanic acid)
CC(=O)C#N.O.[C-]#[NH+]	65 ± 1
CC(O)(C#N)C#N.O	66 ± 1  (loss of water)
CC(=O)C(=N)O.[C-]#[NH+]	67 ± 1
C=C(C#N)C(=N)O.O	77 ± 1  (loss of water)
C.N#CC(=O)C(=N)O	103 ± 1  (loss of methane)

C=CC/C(=C\N)SS
C=CCC(=S)C(N)S	39 ± 1  ([1,3] shift of a group)
C=CCC1C(N)S1=S	44 ± 1
C=CCC(=S)C=N.S	49 ± 1  (loss of hydrogen sulfide)
[NH-]/C=C1\CCC[S+]1S	59 ± 2

C=C(C(O)=C=N)C(C)(O)F
CC(O)(F)C1=C(O)C(=N)C1	24 ± 1  (ring closure (ring of 4))
C=C(C(C)=O)C(O)=C=N.F	42 ± 1  (loss of hydrogen fluoride)
C/C(=C(\[O-])C#[NH+])C(C)(O)F	45 ± 1  ([1,4] hydrogen shift)
C/C([O-])=C(/C)C(=O)C#[NH+].F	49 ± 1  (loss of hydrogen fluoride)

C=C=C=CC(C)(F)N=C
C#CC(=C)C/N=C(/C)F	27 ± 1  ([3,3] sigmatropic shift)
C#CC(=C)C/N=C(\C)F	28 ± 1  ([3,3] sigmatropic shift)
C[C@]1(F)[C@@H]2C#CCCN21	43 ± 1
C#N.C=C=C/C=C(\C)F	47 ± 1  (loss of hydrogen cyanide)
C=C=C=CC(=C)N=C.F	61 ± 1  (loss of hydrogen fluoride)

CC1=C2NCC(O)N1O2
CC1=NC(O)CNC1=O	5 ± 1  (ring opening)
C=CO.CC1=NOC1=N	18 ± 1  (retro-[4+2] cycloaddition)

CNOC(=C=CSC)ON
C=N.CS/C=C\C(=O)ON	21 ± 1
C=N.CS/C=C/C(=O)ON	24 ± 1